Easiest reactions found, calculated (electronic energies, gas phase; reactants and products apart; closed-shell steps only)

# CC(N)=O.Nc1ccccc1
→ CC(N)(O)Nc1ccccc1: ΔE = 15 ± 3 kJ/mol, barrier 170 ± 3 kJ/mol  (addition)
→ C[C@@](N)(O)[C@@H]1C=CC=CC1=N: ΔE = 117 ± 3 kJ/mol, barrier 203 ± 3 kJ/mol  (addition)
→ CC(=N)OC1C=CC=C(N)C1: ΔE = 115 ± 3 kJ/mol, barrier 242 ± 3 kJ/mol  (addition)
→ C[C@@]1(N)O[C@H]2C=C[C@]1(N)C=C2: ΔE = 171 ± 3 kJ/mol, barrier 249 ± 3 kJ/mol  ([4+2] cycloaddition)
→ CC(=N)OC1C=C(N)C=CC1: ΔE = 132 ± 3 kJ/mol, barrier 253 ± 3 kJ/mol  (addition)
→ C[C@@]1(N)O[C@@H]2C=C[C@H]1C=C2N: ΔE = 159 ± 3 kJ/mol, barrier 253 ± 3 kJ/mol  ([4+2] cycloaddition)
→ C=C(N)OC1CC=CC=C1N: ΔE = 170 ± 3 kJ/mol, barrier 273 ± 3 kJ/mol  (addition)
→ NC(=O)CC1(N)C=CCC=C1: ΔE = 55 ± 3 kJ/mol, barrier 294 ± 3 kJ/mol  (addition)
# C=CCC(=O)C[SiH3]
→ O=C1CCC[SiH2]C1: ΔE = -116 ± 2 kJ/mol, barrier 233 ± 2 kJ/mol
→ C=CC/C(O)=C/[SiH3]: ΔE = 38 ± 2 kJ/mol, barrier 259 ± 2 kJ/mol  ([1,3] hydrogen shift)
→ C=CC.O=C=C[SiH3]: ΔE = 82 ± 2 kJ/mol, barrier 264 ± 2 kJ/mol  (loss of propene)
→ C=C/C=C(/O)C[SiH3]: ΔE = 28 ± 2 kJ/mol, barrier 268 ± 2 kJ/mol  ([1,3] hydrogen shift)
→ C=CCC=O.C=[SiH2]: ΔE = 209 ± 2 kJ/mol, barrier 302 ± 2 kJ/mol
→ [SiH3]CC1C=CCO1: ΔE = 29 ± 2 kJ/mol, barrier 348 ± 2 kJ/mol
# C/C=C(\CC)CC(Cl)CCC
→ C/C=C(/C=C\CCC)CC.Cl: ΔE = 85 ± 3 kJ/mol, barrier 246 ± 3 kJ/mol  (loss of hydrogen chloride)
→ CCC1(CC)C[C@@H](Cl)C[C@H]1C: ΔE = -55 ± 3 kJ/mol, barrier 407 ± 3 kJ/mol
# C#CC(=O)CCC
→ C=C=C=O.C=CC: ΔE = 126 ± 1 kJ/mol, barrier 222 ± 2 kJ/mol  (loss of propene)
→ C#CC(=C)O.C=C: ΔE = 147 ± 1 kJ/mol, barrier 254 ± 1 kJ/mol  (loss of ethylene)
→ C=C1CCCC1=O: ΔE = -141 ± 1 kJ/mol, barrier 287 ± 8 kJ/mol
→ C#C/C(O)=C\CC: ΔE = 33 ± 1 kJ/mol, barrier 289 ± 1 kJ/mol  ([1,3] hydrogen shift)
→ O=C=C1CCCC1: ΔE = -105 ± 1 kJ/mol, barrier 302 ± 1 kJ/mol
→ C#C.CCC=C=O: ΔE = 120 ± 1 kJ/mol, barrier 361 ± 1 kJ/mol  (loss of acetylene)
# C=CO.O=CCc1ccc(Cl)cc1
→ O=CCC1=CC=C(Cl)C(CC=O)C1: ΔE = -1 ± 4 kJ/mol, barrier 183 ± 4 kJ/mol  (addition)
→ O=CCC1=CC=C(Cl)CC1CC=O: ΔE = 2 ± 4 kJ/mol, barrier 187 ± 4 kJ/mol  (addition)
→ O=CCC1=C[C@@H](CC=O)[C@H](Cl)C=C1: ΔE = 9 ± 4 kJ/mol, barrier 206 ± 4 kJ/mol  (addition)
→ O=CC[C@H]1C=C[C@](Cl)(/C=C\O)C=C1: ΔE = 42 ± 4 kJ/mol, barrier 244 ± 4 kJ/mol  (addition)
→ O=CCC1=CC(/C=C/O)C(Cl)=CC1: ΔE = 41 ± 4 kJ/mol, barrier 247 ± 4 kJ/mol  (addition)
# CCC[C@@H](C)[C@H](C)O[C@@H](C)Br
→ CCC[C@@H](C)[C@H](C)OCCBr: ΔE = 30 ± 3 kJ/mol, barrier 276 ± 3 kJ/mol
→ C=C.CC(C)[C@H](C)O[C@@H](C)Br: ΔE = 105 ± 3 kJ/mol, barrier 398 ± 9 kJ/mol  (loss of ethylene)
# COC(C)(C)C[C@@H](N)[C@H](C)Cl
→ C=CC(N)CC(C)(C)OC.Cl: ΔE = 94 ± 3 kJ/mol, barrier 262 ± 3 kJ/mol  (loss of hydrogen chloride)
→ CCCl.COC(C)(C)/C=C/N: ΔE = 88 ± 3 kJ/mol, barrier 410 ± 3 kJ/mol
# C=C(C)CC=O
→ C=C1CC(O)C1: ΔE = 67 ± 1 kJ/mol, barrier 252 ± 1 kJ/mol
→ C=C(C)/C=C/O: ΔE = 16 ± 1 kJ/mol, barrier 277 ± 1 kJ/mol  ([1,3] hydrogen shift)
→ CC1=CCOC1: ΔE = 8 ± 1 kJ/mol, barrier 291 ± 8 kJ/mol
→ C=C=C.C=CO: ΔE = 191 ± 1 kJ/mol, barrier 297 ± 1 kJ/mol
→ C[C@@]12CO[C@@H]1C2: ΔE = 140 ± 1 kJ/mol, barrier 315 ± 8 kJ/mol
→ C=C1CCOC1: ΔE = 22 ± 1 kJ/mol, barrier 330 ± 8 kJ/mol
# C=CCC(C)(C)C
→ C=C(C)C.C=CC: ΔE = 94 ± 1 kJ/mol, barrier 255 ± 1 kJ/mol  (loss of propene)
→ CC(C)(C)C1CC1: ΔE = 26 ± 1 kJ/mol, barrier 325 ± 9 kJ/mol
→ CC1CC(C)(C)C1: ΔE = 7 ± 1 kJ/mol, barrier 415 ± 1 kJ/mol
→ CC1(C)CCCC1: ΔE = -63 ± 1 kJ/mol, barrier 439 ± 1 kJ/mol
# COP(=O)(/C=C/CS)OC
→ COP1(O)(OC)C=C1CS: ΔE = 246 ± 3 kJ/mol, barrier 267 ± 3 kJ/mol
→ C=O.CO/[P+]([O-])=C\CCS: ΔE = 267 ± 3 kJ/mol, barrier 284 ± 3 kJ/mol  (loss of formaldehyde)
→ COP(O)(=C=CCS)OC: ΔE = 223 ± 3 kJ/mol, barrier 290 ± 3 kJ/mol  ([1,3] hydrogen shift)
→ COP(O)(=C/C=C\S)OC: ΔE = 140 ± 3 kJ/mol, barrier 291 ± 3 kJ/mol  ([1,5] hydrogen shift)
→ COP1(O)=CC(CS)CO1: ΔE = 105 ± 3 kJ/mol, barrier 360 ± 3 kJ/mol
→ C#CCS.COP(O)OC: ΔE = 252 ± 3 kJ/mol, barrier 366 ± 3 kJ/mol
# C=CC(=O)Cc1ccco1
→ O=C1C[C@@]23C=C[C@@H](C[C@H]12)O3: ΔE = 85 ± 2 kJ/mol, barrier 179 ± 2 kJ/mol
→ C=C=C(O)Cc1ccco1: ΔE = 107 ± 2 kJ/mol, barrier 308 ± 2 kJ/mol  ([1,3] hydrogen shift)
→ O=C1CCC1c1ccco1: ΔE = 9 ± 2 kJ/mol, barrier 331 ± 2 kJ/mol
→ C=C=C1C[C@@H]2OC=C[C@@H]2O1: ΔE = 139 ± 2 kJ/mol, barrier 347 ± 9 kJ/mol
→ C1=C2CC3=C[C@@H](C1)[C@@H](O2)O3: ΔE = 293 ± 2 kJ/mol, barrier 352 ± 3 kJ/mol
→ C1=C2CC3=C[C@@H](O2)[C@@H](C1)O3: ΔE = 313 ± 2 kJ/mol, barrier 354 ± 2 kJ/mol
→ C=C1CC=CO1.C=C=C=O: ΔE = 257 ± 2 kJ/mol, barrier 358 ± 2 kJ/mol
→ O=C1CCC2C=C=C(C1)O2: ΔE = 255 ± 2 kJ/mol, barrier 431 ± 2 kJ/mol
# CC(=O)CCO
→ C=C(C)O.C=O: ΔE = 132 ± 1 kJ/mol, barrier 173 ± 1 kJ/mol  (loss of formaldehyde)
→ CC1(O)CCO1: ΔE = 63 ± 1 kJ/mol, barrier 227 ± 1 kJ/mol
→ C/C(O)=C/CO: ΔE = 41 ± 1 kJ/mol, barrier 238 ± 1 kJ/mol
→ C=CC(C)=O.O: ΔE = 57 ± 1 kJ/mol, barrier 265 ± 1 kJ/mol  (loss of water)
→ C=C.CC(=O)O: ΔE = 29 ± 1 kJ/mol, barrier 281 ± 1 kJ/mol  (loss of ethylene)
→ C=C(O)CCO: ΔE = 51 ± 1 kJ/mol, barrier 288 ± 1 kJ/mol  ([1,3] hydrogen shift)
→ C/C(O)=C\CO: ΔE = 56 ± 1 kJ/mol, barrier 297 ± 1 kJ/mol  ([1,3] hydrogen shift)
→ C.O=C1CCO1: ΔE = 51 ± 1 kJ/mol, barrier 363 ± 1 kJ/mol  (loss of methane)
→ CC(=O)CC=O.[H][H]: ΔE = 119 ± 1 kJ/mol, barrier 394 ± 1 kJ/mol  (loss of hydrogen)
→ C=O.CC(C)=O: ΔE = 86 ± 1 kJ/mol, barrier 396 ± 1 kJ/mol  (loss of formaldehyde)